Loss of hydrogen sulfide, calculated barrier and reaction energy (gas phase, electronic energies; products apart; closed-shell steps only)

barrier, reaction energy in kcal/mol
CCC(F)(S)S → CCC(F)=S.S: 44.6 ± 0.4, 10.7 ± 0.4
COCCCC(O)S → COCCCC=O.S: 47.4 ± 0.6, 10.9 ± 0.6
CO[C@@]1(S)/C(=C/N)C[C@@]1(N)S → COC1(S)C(=N)C/C1=C\N.S: 49.1 ± 0.8, 18.6 ± 0.8
CC[C@@](Cl)(Br)N(S)[C@@H](C)S → C=CN(S)C(Cl)(Br)CC.S: 59.2 ± 0.7, 20.7 ± 0.7
CCC(F)(S)S → C/C=C(\F)S.S: 69.2 ± 2.0, 21.8 ± 0.4
CC(=N)[C@@H](C)[C@](C)(F)S → C=C(F)C(C)C(C)=N.S: 70.3 ± 0.7, 23.4 ± 0.7